Lowest calculated barriers found (electronic energies, gas phase; products apart; closed-shell steps only)

Reactant: C=CON[Si]1(C)CC[SiH2]C1=C
Product: C=CO[Si]1(C)NCC[SiH2]C1=C
Barrier: 47 ± 2 kcal/mol
Reaction energy: -70 ± 1 kcal/mol

Reactant: C=CON[Si]1(C)CC[SiH2]C1=C
Product: C=CO[Si]1(NC)CC[SiH2]C1=C
Barrier: 53 ± 1 kcal/mol
Reaction energy: -61 ± 1 kcal/mol

Reactant: C=CON[Si]1(C)CC[SiH2]C1=C
Product: C=CO/N=[Si](/C)CC[SiH2]C=C
Barrier: 74 ± 1 kcal/mol
Reaction energy: +40 ± 1 kcal/mol


Reactant: CC1=CC/C1=N\C(Cl)CF
Product: C=CC(C)=C=NC(Cl)CF
Barrier: 37 ± 1 kcal/mol
Reaction energy: +5 ± 1 kcal/mol

Reactant: CC1=CC/C1=N\C(Cl)CF
Product: CC1=CC=C1/N=C/CF.Cl
Barrier: 64 ± 2 kcal/mol
Reaction energy: +53 ± 1 kcal/mol

Reactant: CC1=CC/C1=N\C(Cl)CF
Product: C=C(Cl)/N=C1\CC=C1C.F
Barrier: 69 ± 1 kcal/mol
Reaction energy: +9 ± 1 kcal/mol


Reactant: CC1=C(C)[C@H]([Si@@H](N)F)[C@@H](C)C1
Product: CC1=C[C@@H](C)C[C@H]1C.N=[SiH]F
Barrier: 58 ± 1 kcal/mol
Reaction energy: +58 ± 1 kcal/mol

Reactant: CC1=C(C)[C@H]([Si@@H](N)F)[C@@H](C)C1
Product: C=CC/C(C)=C(/C)C[SiH](N)F
Barrier: 104 ± 1 kcal/mol
Reaction energy: +22 ± 1 kcal/mol